Calculated reactions, lowest barriers found (gas phase, no zero-point energy; relative to the pair in contact; products in contact; closed-shell steps only; from a machine-learned potential)

From CN(C)CN=C=O.[Br-]

| product | reaction energy (eV) | barrier (eV) | kind |
|---|---|---|---|
| C=NC.CBr.N#C[O-] | +1.36 ± 0.03 | 3.65 ± 0.02 | loss of bromomethane |

From O=C=NCF.[Cl-]

| product | reaction energy (eV) | barrier (eV) | kind |
|---|---|---|---|
| FCCl.N#C[O-] | +0.67 ± 0.02 | 1.45 ± 0.02 | substitution at carbon |
| C=NC(=O)Cl.[F-] | +1.64 ± 0.02 | 1.78 ± 0.02 |  |

From C=[O+]C.COc1ccc(CN=C=O)cc1

| product | reaction energy (eV) | barrier (eV) | kind |
|---|---|---|---|
| C=O.COc1ccc(CN=C=[O+]C)cc1 | +0.33 ± 0.05 | 2.25 ± 0.05 | substitution at carbon |

From CC(=O)OCN=C=O.CC(=O)[O-]

| product | reaction energy (eV) | barrier (eV) | kind |
|---|---|---|---|
| CC(=O)OC/N=C(/[O-])OC(C)=O | -0.25 ± 0.04 | 0.07 ± 0.04 | addition |